Calculated start, saddle point and product (electronic energies, gas phase; from a machine-learned potential, ±3 kJ/mol)

C=C(C)/C(C)=N/C(F)=S → C=C(C)C(=C)/N=C(/F)S ([1,5] hydrogen shift)

Reactant (Å):
C 0.779 2.081 0.113
C -0.076 1.074 0.317
C -1.372 1.254 1.055
C 0.254 -0.285 -0.185
C -0.443 -1.453 0.445
N 1.122 -0.388 -1.120
C 1.473 -1.538 -1.748
F 2.769 -1.792 -1.536
S 0.593 -2.456 -2.743
H 0.552 3.076 0.471
H 1.712 1.920 -0.405
H -1.405 0.651 1.962
H -2.222 0.960 0.439
H -1.499 2.295 1.337
H -0.351 -1.395 1.529
H -1.506 -1.419 0.206
H -0.043 -2.397 0.093

Transition state (Å), 101 kJ/mol above it:
C 0.796 2.009 0.113
C -0.014 1.001 0.474
C -1.276 1.234 1.252
C 0.350 -0.376 0.120
C -0.477 -1.468 0.408
N 1.438 -0.546 -0.662
C 1.411 -1.324 -1.688
F 2.553 -1.368 -2.371
S 0.133 -2.224 -2.353
H 0.553 3.030 0.371
H 1.711 1.815 -0.428
H -1.254 0.709 2.207
H -2.151 0.883 0.704
H -1.403 2.295 1.448
H -1.371 -1.303 0.991
H -0.654 -1.745 -0.905
H -0.007 -2.432 0.552

Product (Å), at 18 kJ/mol:
C 0.623 1.911 -0.151
C -0.071 0.932 0.443
C -1.296 1.219 1.259
C 0.349 -0.474 0.310
C -0.291 -1.499 0.895
N 1.530 -0.697 -0.426
C 1.501 -1.209 -1.565
F 2.657 -1.399 -2.207
S 0.190 -1.763 -2.591
H 0.309 2.941 -0.056
H 1.514 1.703 -0.724
H -1.165 0.894 2.292
H -2.168 0.698 0.862
H -1.506 2.285 1.261
H -1.158 -1.332 1.515
H -0.749 -1.512 -1.668
H 0.071 -2.509 0.785

Changing bonds at start, saddle and product (Å; atoms numbered as listed): C5–H16 1.09, 1.35, 2.60; S9–H16 3.77, 1.72, 1.34